Calculated reactions, lowest barriers found (electronic energies, gas phase; machine-learned potential, ±2 kJ/mol)

CC(=O)N(N)C=C=O

| product | barrier (kJ/mol) | reaction energy (kJ/mol) | kind |
|---|---|---|---|
| CC(=O)[N+](=N)/C=C/[O-] | 185 | 66 | [1,4] hydrogen shift |
| C=C(O)N(N)C=C=O | 294 | 117 | [1,3] hydrogen shift |
| CC(=O)N1C=C(O)N1 | 333 | 74 |  |